Isomers, calculated energies in kcal/mol (gas phase, electronic energies; best shapes found; ±0.6 kcal/mol)

| isomer | energy |
|---|---|
| CCC1(C)C[SiH2]N(O)C1 | 0.0 |
| CCC(C)(/C=N\O)C[SiH3] | 19.5 |
| CCC(C)(C[SiH3])CN=O | 33.2 |

---

| isomer | energy |
|---|---|
| CC1CCC(C)(C)N1S | 0.0 |
| CC1(C)CCCCN1S | 2.8 |
| CC1CCC(C)(C)[NH+]1[S-] | 6.7 |
| C=C(C)CCC(C)NS | 16.5 |
| C=CCCC(C)(C)NS | 17.7 |

---

| isomer | energy |
|---|---|
| CCCC(=[NH2+])O[B-](F)(F)F | 0.0 |
| CCCC(N)(F)OB(F)F | 27.9 |
| CC/C=C(/N)[OH+][B-](F)(F)F | 38.0 |

---

| isomer | energy |
|---|---|
| O=C(F)CCC(=O)B(O)O | 0.0 |
| O=C(/C=C(/O)B(O)O)CF | 12.2 |
| O=C(CF)CC(=O)B(O)O | 19.7 |
| O=C(C/C(O)=C\F)B(O)O | 29.7 |

---

| isomer | energy |
|---|---|
| CC(=O)OC(=O)CC(=O)B(O)O | 0.0 |
| CC(=O)OC(=O)OB(O)C(C)=O | 4.2 |
| CC(=O)OC(=O)/C=C(/O)B(O)O | 6.4 |
| C=C(O)OC(=O)CC(=O)B(O)O | 22.0 |

---

| isomer | energy |
|---|---|
| O=CC(=O)BF | 0.0 |
| O=C1BOC1F | 15.9 |
| [O+]#C[BH-]1OC1F | 20.7 |
| BC(=O)C(=O)F | 35.5 |
| F[C@@H]1O[C@]12BO2 | 47.9 |